Lowest calculated barriers found (gas phase, no zero-point energy; relative to separate molecules; products apart, ions in contact; closed-shell steps only)

# C/C(=N/CCl)C1NCS1
→ C=[NH+]C([S-])/C(C)=N\CCl: barrier 34.1 ± 0.6 kcal/mol, ΔE = 14.1 ± 0.6 kcal/mol  (ring opening)
# O/C=C\NS
→ N=CC=O.S: barrier 34.0 ± 0.5 kcal/mol, ΔE = -0.3 ± 0.3 kcal/mol  (loss of hydrogen sulfide)
→ [NH2+]=C=CO.[SH-]: barrier 89.4 ± 0.3 kcal/mol, ΔE = 49.7 ± 0.5 kcal/mol
# C[C@H]1CC[C@@H](C)N(F)C1
→ C[C@@H]1C=N[C@H](C)CC1.F: barrier 46.9 ± 0.7 kcal/mol, ΔE = -30.7 ± 0.6 kcal/mol  (loss of hydrogen fluoride)
→ CC1=NCC(C)CC1.F: barrier 51.1 ± 0.6 kcal/mol, ΔE = -34.5 ± 0.6 kcal/mol  (loss of hydrogen fluoride)
→ C[C@H]1CCN([C@@H](C)F)C1: barrier 63.6 ± 0.6 kcal/mol, ΔE = -35.7 ± 0.6 kcal/mol
→ C=CCCC(C)CNF: barrier 82.2 ± 0.7 kcal/mol, ΔE = 25.4 ± 0.6 kcal/mol
# CC(C)(C)CC(O)CON=O
→ CC(C)(C)CC(CO)ON=O: barrier 40.6 ± 0.8 kcal/mol, ΔE = 0.1 ± 0.8 kcal/mol
→ CC(C)(C)CC(O)C=O.N=O: barrier 46.2 ± 0.8 kcal/mol, ΔE = 11.6 ± 2.1 kcal/mol
→ CC(C)(C)/C=C/CON=O.O: barrier 71.5 ± 0.8 kcal/mol, ΔE = 12.8 ± 0.8 kcal/mol  (loss of water)
→ CC(C)(C)[C@H](N=O)[C@@H](O)CO: barrier 72.5 ± 0.8 kcal/mol, ΔE = -2.5 ± 0.8 kcal/mol
→ CC(C)(C)C.O=CCON=O: barrier 94.5 ± 0.8 kcal/mol, ΔE = 16.3 ± 0.8 kcal/mol
# FN1C=CCC1
→ C1=CCN=C1.F: barrier 32.4 ± 0.5 kcal/mol, ΔE = -39.9 ± 0.4 kcal/mol  (loss of hydrogen fluoride)
→ FC1C=NCC1: barrier 33.5 ± 0.5 kcal/mol, ΔE = -46.6 ± 0.4 kcal/mol  ([1,3] shift of a group)
→ F[C@H]1[C@H]2CCN12: barrier 33.8 ± 2.0 kcal/mol, ΔE = -8.6 ± 0.4 kcal/mol
→ C1=CN=CC1.F: barrier 36.1 ± 0.4 kcal/mol, ΔE = -38.1 ± 0.4 kcal/mol  (loss of hydrogen fluoride)
→ C=CC=[N+]=C.[F-]: barrier 52.2 ± 0.4 kcal/mol, ΔE = 35.9 ± 0.4 kcal/mol  (loss of fluoride)
# CC(=O)CC(O)COO
→ C=C(C)O.O=CCOO: barrier 43.1 ± 0.4 kcal/mol, ΔE = 28.2 ± 0.4 kcal/mol
→ CC(=O)/C=C/COO.O: barrier 63.5 ± 0.4 kcal/mol, ΔE = 16.1 ± 0.4 kcal/mol  (loss of water)
→ C=C(C)O.O/C=C\OO: barrier 65.4 ± 0.4 kcal/mol, ΔE = 36.0 ± 0.4 kcal/mol
→ C=C(O)CC(O)COO: barrier 70.5 ± 0.4 kcal/mol, ΔE = 14.3 ± 0.4 kcal/mol  ([1,3] hydrogen shift)
→ C/C(O)=C/C(O)COO: barrier 72.1 ± 0.4 kcal/mol, ΔE = 10.3 ± 0.4 kcal/mol  ([1,3] hydrogen shift)
# CC(=O)N1C=CCC1
→ C=C(O)N1C=CCC1: barrier 66.1 ± 0.6 kcal/mol, ΔE = 23.6 ± 0.6 kcal/mol  ([1,3] hydrogen shift)
→ C[C@]1(O)[C@H]2C=CCN21: barrier 67.2 ± 0.6 kcal/mol, ΔE = 33.9 ± 0.6 kcal/mol
→ C1=CCN=C1.CC=O: barrier 76.1 ± 0.6 kcal/mol, ΔE = 31.9 ± 0.6 kcal/mol  (loss of acetaldehyde)
→ CC1=NCCC=CO1: barrier 79.0 ± 0.6 kcal/mol, ΔE = 20.4 ± 0.6 kcal/mol  ([1,3] shift of a group)
→ C1=NCCC1.C=C=O: barrier 81.1 ± 0.6 kcal/mol, ΔE = 36.1 ± 0.6 kcal/mol  (loss of ketene)
→ C/C=C\C=N\C(C)=O: barrier 85.2 ± 0.6 kcal/mol, ΔE = 14.5 ± 0.6 kcal/mol
# CSC(C)S.S=C=C=CCl
→ CSC(C)SC(S)=C=CCl: barrier 22.2 ± 0.7 kcal/mol, ΔE = -20.0 ± 0.7 kcal/mol  (addition)
→ C[SH+]C(C)SSC#C[CH-]Cl: barrier 39.0 ± 0.7 kcal/mol, ΔE = 32.5 ± 0.8 kcal/mol  (addition)
# C=C=C1CN=NC1
→ C=C1CC1=C.N#N: barrier 38.9 ± 2.1 kcal/mol, ΔE = -21.0 ± 0.5 kcal/mol  (loss of nitrogen)
→ C=C=C1C=[NH+][N-]C1: barrier 63.1 ± 0.5 kcal/mol, ΔE = 16.4 ± 0.5 kcal/mol  ([1,2] hydrogen shift)
→ C=C=C1C=NN=C1.[H][H]: barrier 66.3 ± 0.5 kcal/mol, ΔE = 23.4 ± 0.5 kcal/mol  (loss of hydrogen)
# C=C=C=C(CN)CC(=C)C
→ C=CC#CCC(=C)C.C=N: barrier 47.5 ± 0.7 kcal/mol, ΔE = 14.8 ± 0.7 kcal/mol
→ C=C=C=C1CNC(C)(C)C1: barrier 57.7 ± 0.8 kcal/mol, ΔE = -13.7 ± 0.7 kcal/mol
# CC[C@H]1S[C@@H]1/C(O)=N\C
→ CC[C@H]1S[C@@H]1C(=O)NC: barrier 32.4 ± 0.6 kcal/mol, ΔE = -16.4 ± 0.6 kcal/mol  ([1,3] hydrogen shift)
# C/C=C(CN)\C(C)=N/CC
→ C/C=C(/CN)C(C)=N.C=C: barrier 66.3 ± 0.7 kcal/mol, ΔE = 22.2 ± 0.7 kcal/mol  (loss of ethylene)
→ CC=C=C(C)/N=C/C.CN: barrier 85.9 ± 0.7 kcal/mol, ΔE = 35.4 ± 0.7 kcal/mol  (loss of methylamine)
→ C.C=CC(=C=NCC)CN: barrier 89.0 ± 0.7 kcal/mol, ΔE = 27.4 ± 0.7 kcal/mol  (loss of methane)
→ C/C=C\C(C)=N/CC.C=N: barrier 102.7 ± 0.7 kcal/mol, ΔE = 23.6 ± 0.7 kcal/mol